Calculated reactions, lowest barriers found (gas phase, electronic energies; relative to separate molecules; products in contact; from a machine-learned potential, ±2 kcal/mol)

C=C(Br)C(N)=O.CN(C#N)PO
- C/C(Br)=C(/N)[O-].C/[N+](C#N)=P\O: ΔE 29.3 kcal/mol   barrier 30.7 kcal/mol  (hydrogen transfer between molecules)